Computed reactions, easiest found (gas phase, electronic energies; relative to separate molecules; ±0.4 kcal/mol)

reaction, barrier, reaction energy (kcal/mol)
C=P.O/C=C/Br>>CPC(Br)C=O  10.6  -39.1
C=P.O/C=C/Br>>O=CC(Br)CP  16.3  -36.7
C=P.O/C=C/Br>>CPO/C=C/Br  28.9  -34.7
C=P.O/C=C/Br>>C=PC(Br)CO  34.8  -28.1
C=P.O/C=C/Br>>PCO/C=C/Br  42.5  -14.2